Calculated reactions, lowest barriers found (gas phase, no zero-point energy; products in contact; from a machine-learned potential, ±2 kJ/mol)

Reactions of N#C[CH-]C(N)CC#N

| product | reaction energy (kJ/mol) | barrier (kJ/mol) | kind |
|---|---|---|---|
| N.N#C/C=C/[CH-]C#N | -68 | 138 | loss of ammonia |